Retro-[2+2] cycloaddition: 6 computed examples (gas phase, no zero-point energy; products apart; closed-shell steps only; from a machine-learned potential, ±0.6 kcal/mol)

(reaction energy; kcal/mol)
CCNC1SN=C1CC | CCC#N.CCNC=S | -18.0
N=C1N[C@H]2C[C@@H]12 | C1=CC1.N=C=N | +35.2
CCSC1CCC1=O | C=C=O.C=CSCC | +24.6
N=CN1C(=O)CC1F | C=C=O.N=C/N=C\F | +37.8
N=CN1C(=O)CC1F | C=CF.N=CN=C=O | +22.0
Cl[C@H]1CN2C[C@@H]12 | C1=NC1.C=CCl | +27.2